Calculated reaction energies (electronic energies, gas phase; from a machine-learned potential, ±1 kJ/mol)

reactant: C1=C2OCC2O1
product: O=CC1=CCO1
reaction energy: -242 kJ/mol

reactant: C1=C2OCC2O1
product: C=COC=C=O
reaction energy: -229 kJ/mol

reactant: C1=C2OCC2O1
product: C1=[O+][C-]2COC12
reaction energy: 71 kJ/mol